[4+2] cycloaddition, calculated (gas phase, no zero-point energy; relative to separate molecules)

reaction energy, barrier in kcal/mol
C#C/C(N)=C/C.NCC(=O)C=S → C[C@@H]1S[C@H](C(=O)CN)C=C=C1N: -28 ± 1, 2 ± 1
C=C1C=CN=N1.OC(Cl)=C=S → C=C1C2C=NN1/C(=C(\O)Cl)S2: -30 ± 1, 6 ± 1
C=C(F)N=S.CSC#CCF → CSC1=C(CF)CC(F)=NS1: -83 ± 2, 7 ± 2
C#C/C(O)=C/C.C=CC([SiH3])=S → C=C[C@@]1([SiH3])C=C=C(O)[C@H](C)S1: -21 ± 1, 9 ± 1
C#C/C(O)=C/C.C=CC([SiH3])=S → C=C[C@@]1([SiH3])SC=C=C(O)[C@@H]1C: -23 ± 1, 10 ± 1
C=C(C)P(C)Br.C=N/C(C)=C/Cl → CC1=NCC[C@@](C)(P(C)Br)[C@H]1Cl: -46 ± 1, 16 ± 1
C=C1C(=N)C1S.CC1=CC1SN → C[C@@]12CC3=C(N[C@@H]1[C@H]2SN)[C@@H]3S: -50 ± 1, 18 ± 1
COCN1C=CS1.OC#CC#CF → COCN1S[C@@H]2C(O)=C=C=C(F)[C@@H]21: -32 ± 1, 23 ± 1
C#C/C(N)=C/C.NCC(=O)C=S → C[C@@H]1C(N)=C=CO[C@@]1(C=S)CN: -8 ± 1, 24 ± 1
C=CC(F)P.CC1=CC=NC1 → C[C@@]12C=CN(C[C@@H]1[C@H](F)P)C2: -9 ± 1, 30 ± 1
CC/C=C(\F)Cl.S=C=C=C=CS → CC[C@@H]1C(=S)C#C[C@H](S)[C@@]1(F)Cl: -11 ± 1, 34 ± 1
CC/C=C(\F)Cl.S=C=C=C=CS → CC[C@@H]1[C@H](S)C#CC(=S)[C@@]1(F)Cl: -10 ± 1, 37 ± 2